Loss of hydrogen fluoride, calculated (electronic energies, gas phase; products apart; closed-shell steps only; ±3 kJ/mol)

(barrier, reaction energy; kJ/mol)
C/C(F)=C(\F)C=N>>C=C=C(F)C=N.F  329  +130
CCCC(=C(C)C)C(C)F>>C=C(C)/C(=C/C)CCC.F  228  +48
C[C@@H](F)[C@@](O)(F)CP>>C/C(F)=C(\O)CP.F  238  +92
N=C=C(C(=O)F)C1=NN1>>F.N#CC(=C=O)C1=NN1  201  +48
C=C(CO)N(O)C(N)(F)F>>C=C(CO)N(O)C(=N)F.F  177  +65